Lowest calculated barriers found (gas phase, electronic energies; products apart; closed-shell steps only; machine-learned potential, ±0.8 kcal/mol)

**C#CCC(N)C(=O)NCCC#N**

| product | barrier (kcal/mol) | reaction energy (kcal/mol) | kind |
|---|---|---|---|
| C=C=C.N#CCCNC(=O)C=N | 56.2 | +22.6 |  |
| C=C1CC(N)C(=O)N1CCC#N | 73.7 | -29.2 |  |
| N#CCCN[C@@]1(O)C=C=C[C@H]1N | 80.7 | +63.1 |  |
| C#CC/C(N)=C(\[O-])[NH2+]CCC#N | 83.3 | +40.6 | [1,3] hydrogen shift |
| N#CCCNC1=C(N)CC=CO1 | 95.2 | -0.8 |  |
| C#CCCN.N#CCCN=C=O | 104.8 | +25.6 |  |